Computed reactions, easiest found (gas phase, electronic energies; products apart; from a machine-learned potential, ±0.6 kcal/mol)

reaction, reaction energy, barrier (kcal/mol)
CCNC1=C=C=COC1 -> C=C(C#CC=O)NCC | -51.2 | 8.9
CCNC1=C=C=COC1 -> C#CC#CNCC.C=O | -6.1 | 28.4
CCNC1=C=C=COC1 -> CCNC1=COCC#C1 | -6.4 | 40.9